Computed activation energies (gas phase, no zero-point energy; relative to separate molecules; closed-shell steps only)

Reactant: N#Cc1ccc(CC=C=O)cc1.[SiH4]
Product: N#Cc1ccc(CC([SiH3])C=O)cc1
Barrier: 1.33 ± 0.04 eV

Reactant: N#Cc1ccc(CC=C=O)cc1.[SiH4]
Product: N#Cc1ccc(CCC(=O)[SiH3])cc1
Barrier: 2.44 ± 0.04 eV

Reactant: N#Cc1ccc(CC=C=O)cc1.[SiH4]
Product: N=C=C1C=CC(CC=C=O)=CC1[SiH3]
Barrier: 2.91 ± 0.04 eV

---

Reactant: CC(O)=C=O.[SiH4]
Product: CC(O)([SiH3])C=O
Barrier: 0.92 ± 0.02 eV

Reactant: CC(O)=C=O.[SiH4]
Product: CC(=C=O)O[SiH3].[H][H]
Barrier: 1.66 ± 0.02 eV

Reactant: CC(O)=C=O.[SiH4]
Product: C/C(O)=C(\O)[SiH3]
Barrier: 2.69 ± 0.09 eV

---

Reactant: CC(C)=C=O.CN(C)C
Product: CC(C)=CO.[CH]N(C)C
Barrier: 1.69 ± 0.03 eV

Reactant: CC(C)=C=O.CN(C)C
Product: COC(=C(C)C)N(C)C
Barrier: 2.24 ± 0.03 eV

---

Reactant: C=CCC(C)=C=O.CN(C)C
Product: CC1=COCC=C1.CN(C)C
Barrier: 2.43 ± 0.04 eV

---

Reactant: CN(C)C.O=C=CCOC(F)(F)F
Product: CN(C)C/C(O)=C/COC(F)(F)F
Barrier: 3.24 ± 0.04 eV

---

Reactant: CC=C=O.CN(C)C
Product: CC(C)C(=O)N(C)C
Barrier: 2.30 ± 0.09 eV

Reactant: CC=C=O.CN(C)C
Product: CCC(=O)CN(C)C
Barrier: 2.47 ± 0.02 eV

Reactant: CC=C=O.CN(C)C
Product: C/C=C(/O)CN(C)C
Barrier: 2.94 ± 0.03 eV

Reactant: CC=C=O.CN(C)C
Product: CC(C)=C=O.CNC
Barrier: 3.56 ± 0.03 eV

---

Reactant: CC=C=O.CP(C)C
Product: CC(C=O)CP(C)C
Barrier: 2.37 ± 0.02 eV

Reactant: CC=C=O.CP(C)C
Product: CC(=O)C(C)P(C)C
Barrier: 2.69 ± 0.03 eV

Reactant: CC=C=O.CP(C)C
Product: CCC(=O)CP(C)C
Barrier: 2.73 ± 0.02 eV

Reactant: CC=C=O.CP(C)C
Product: C/C=C(/O)CP(C)C
Barrier: 3.23 ± 0.02 eV

---

Reactant: CC(=C=O)CC(=O)O.CP(C)C
Product: CC(=C=O)CC(O)(O)CP(C)C
Barrier: 3.43 ± 0.04 eV

---

Reactant: CP(C)C.O=C=CCF
Product: CC(=O)C(CF)P(C)C
Barrier: 2.68 ± 0.03 eV

Reactant: CP(C)C.O=C=CCF
Product: CP(C)C/C(O)=C\CF
Barrier: 3.11 ± 0.03 eV

Reactant: CP(C)C.O=C=CCF
Product: CP(C)C/C(O)=C/CF
Barrier: 3.25 ± 0.03 eV

---

Reactant: CC(=C=O)C(F)(F)F.CP(C)C
Product: CC(=O)C(C)(P(C)C)C(F)(F)F
Barrier: 2.70 ± 0.04 eV

Reactant: CC(=C=O)C(F)(F)F.CP(C)C
Product: CP(C)CC(C)(C=O)C(F)(F)F
Barrier: 2.85 ± 0.09 eV

---

Reactant: CC(Br)=C=O.CP(C)C
Product: CC(Br)C(=O)CP(C)C
Barrier: 2.40 ± 0.03 eV

Reactant: CC(Br)=C=O.CP(C)C
Product: CC(=O)C(C)(Br)P(C)C
Barrier: 2.48 ± 0.03 eV

Reactant: CC(Br)=C=O.CP(C)C
Product: CP(C)CC(C)(Br)C=O
Barrier: 2.49 ± 0.09 eV

Reactant: CC(Br)=C=O.CP(C)C
Product: C/C(Br)=C(\O)CP(C)C
Barrier: 2.99 ± 0.03 eV

Reactant: CC(Br)=C=O.CP(C)C
Product: CP(C)CC(C)(Br)[C]O
Barrier: 3.10 ± 0.03 eV

---

Reactant: C=CC(C)=C=O.CP(C)C
Product: C=CC(C)(C(C)=O)P(C)C
Barrier: 2.57 ± 0.03 eV

Reactant: C=CC(C)=C=O.CP(C)C
Product: C=CC(C)C(=O)CP(C)C
Barrier: 2.67 ± 0.03 eV

Reactant: C=CC(C)=C=O.CP(C)C
Product: C=CC(C)(C=O)CP(C)C
Barrier: 2.74 ± 0.09 eV

Reactant: C=CC(C)=C=O.CP(C)C
Product: CC(=C=O)CCCP(C)C
Barrier: 4.03 ± 0.03 eV